Calculated reactions (gas phase, no zero-point energy; from a machine-learned potential)

CC1=[CH:1]S[C:2](F)=C[O:3][CH2:4]1 → CC([C@H:1]1S[C@@:2]1(F)C=[O:3])=[CH2:4] ([3,3] sigmatropic shift): broken O3–C4; formed C1–C2; barrier 30 ± 1 kcal/mol, ΔE = -7 ± 1 kcal/mol

CC1=[CH:1][S:2][C:3](F)=[CH:4]OC1 → CC1=[CH:1][C@@:3]2(F)[S:2][C@H:4]2OC1 (rearrangement): broken C1–S2; formed C1–C3, S2–C4; barrier 43 ± 2 kcal/mol, ΔE = -12 ± 1 kcal/mol

CC1=[CH:1]S[C:2](F)=[CH:3]O[CH2:4]1 → CC1=[CH:4]O[CH2:3][C@@:2]2(F)S[C@@H:1]12 (rearrangement): broken C4–H5; formed C1–C2, C3–H5; barrier 64 ± 1 kcal/mol, ΔE = -13 ± 1 kcal/mol